[1,2] hydrogen shift, calculated (electronic energies, gas phase; closed-shell steps only; ±0.6 kcal/mol)

(reaction energy; kcal/mol)
CCN1NC(Cl)=C1N → CCN1[N-]C(Cl)C1=[NH2+]: 15.2
CO/C(C)=C(/F)C(C)N=O → CO/C(C)=C(F)\C(C)=[NH+]/[O-]: -7.5
N#CC1CC(=O)C=N1 → N#CC1=[NH+]C=C([O-])C1: 14.6
O=C1NCC=C1Cl → [O-]C1=C(Cl)CC=[NH+]1: 36.2
C#CC1=[S+][BH2-]CC1=N → [CH-]=C=C1[SH+]BCC1=N: 27.9
O=C1CCN=CC1=S → O=C1CC[NH+]=C=C1[S-]: 31.9